Calculated reactions (gas phase, no zero-point energy; from a machine-learned potential, ±0.5 kcal/mol)

{
 "reactant": "CB(C)CC(C)=S",
 "reactions_kcal_mol": [
  {
   "product": "C=C(C)SB(C)C",
   "barrier": 8.1,
   "type": "[1,3] shift of a group"
  },
  {
   "product": "CB(C)/C=C(/C)S",
   "barrier": 44.4,
   "type": "[1,3] hydrogen shift"
  },
  {
   "product": "C=C=S.CB(C)C",
   "barrier": 56.3
  },
  {
   "product": "C.CB1CC(=S)C1",
   "barrier": 58.5,
   "type": "loss of methane"
  },
  {
   "product": "C=C(S)CB(C)C",
   "barrier": 59.4,
   "type": "[1,3] hydrogen shift"
  }
 ]
}